Calculated relative energies of isomers, kcal/mol (gas phase, electronic energies; best shapes found)

C/C=C1/CCC(=O)/C(=N/Br)C1 < C=C1CCC(=C=NBr)OC1C < C=C(CC=C=C=NBr)C(C)O
0.0, 30.4 ± 0.8, 53.1 ± 0.8

C[C@@H]1C[C@H]2CO[C@@H]1O2 < CC1(O)CC=COC1 < CC1=COCC(O)C1 < C=CCOCC(C)=O < C[C@]12COC[C@H](C1)O2 < C=C(C)COCC=O < C[C@@]12[CH-][C@@H](COC1)[OH+]2
0.0, 0.6 ± 0.3, 2.7 ± 0.3, 17.9 ± 0.3, 18.2 ± 0.3, 21.9 ± 0.3, 101.7 ± 0.3

CCC1=CNCC1=O < CCc1c[nH]cc1O < CCC1=C(O)CN=C1 < CCC1C=[NH+]C=C1[O-] < CCC(=C=O)/C=N\C < CCC1=CN2CC12O
0.0, 1.4 ± 0.6, 9.7 ± 0.6, 25.8 ± 0.6, 27.2 ± 0.6, 63.0 ± 0.6

C[C@H](N)[C@](C)(CO)C(=O)CS < C[C@H](N)[C@](C)(CO)/C(O)=C/S < C[C@@H]1N[C@@](O)(CS)[C@@]1(C)CO
0.0, 11.1 ± 0.8, 13.2 ± 0.8

C=CC(=O)O[SiH](C)N < C=CC(=O)[Si](C)(N)O < C=CC(=O)[SiH](N)OC < C/C=C1/O[Si]1(C)ON < C=CC(=O)[SiH](C)ON < C=C=C(O)[SiH](C)ON < C=C/C(O)=[Si](/C)ON
0.0, 6.7 ± 0.6, 36.2 ± 0.6, 77.7 ± 0.6, 82.8 ± 0.6, 99.7 ± 0.6, 110.9 ± 0.6

C=C(C)c1ccnc(C(N)=O)n1 < C=C(C)c1ccnc(C(=N)O)n1 < CC1=C2C=CN=C(N2)C(=O)NC1
0.0, 11.7 ± 0.8, 49.6 ± 0.8